Isomers, calculated energies in kJ/mol (gas phase, no zero-point energy; best shapes found; machine-learned potential, ±3 kJ/mol)

| isomer | energy |
|---|---|
| C[SiH]1CCCC1=O | 0 |
| C[SiH]1CCC=C1O | 13 |
| C=CC[SiH](C)C=O | 89 |
| CCC[Si](C)=C=O | 111 |
| C[Si]1=C(O)CCC1 | 131 |

| isomer | energy |
|---|---|
| C=CC(=N)N(C)C | 0 |
| CN(C)C1=CCN1 | 92 |
| C=C=C(N)N(C)C | 100 |
| C[N+]1(C)CC=C1[NH-] | 169 |

| isomer | energy |
|---|---|
| C/C(S)=C(/C=O)C(C)Br | 0 |
| CC(=S)[C@H](C=O)[C@H](C)Br | 6 |
| CC1=C([C@H](C)Br)[C@H](O)S1 | 35 |
| C=C1S[C@H](O)[C@@H]1[C@H](C)Br | 37 |
| CC1=C(C(C)Br)COS1 | 53 |

| isomer | energy |
|---|---|
| CC[C@H]1C[C@@H](C)C(=O)N1 | 0 |
| CC[C@H]1C[C@H](C)C(=O)N1 | 2 |
| CC/C=C/C(C)C(N)=O | 62 |
| CC[C@H]1C[C@H](C)C(=N)O1 | 67 |
| CC/C=C/C(C)C(=N)O | 111 |

| isomer | energy |
|---|---|
| C[C@H]1C=N[C@@H](S)[C@@]1(C)F | 0 |
| C[C@@H](/C=N\C=S)[C@H](C)F | 62 |
| [C-]#[N+][C@@H](S)[C@@](C)(F)CC | 86 |
| C[C@H]1C=[NH+][C@@H]([S-])[C@@]1(C)F | 107 |
| C[C@H]1[CH-][NH+]=C(S)[C@@]1(C)F | 117 |

| isomer | energy |
|---|---|
| C#CC(F)C(=C)N=C | 0 |
| C#CC(F)C1=NCC1 | 11 |
| C=C1[C@H](F)[C@]12CC=N2 | 45 |